Computed reactions, easiest found (gas phase, electronic energies; relative to separate molecules)

reaction, barrier, reaction energy (kcal/mol)
COC(=O)CN=C=S.c1ccoc1>>COC(=O)C/N=C1\S[C@H]2C=C[C@@H]1O2  24 ± 1  3 ± 1
C=NSCC=S.NC(=O)C1NO1>>N=C(OCNSCC=S)C1NO1  28 ± 1  -2 ± 1
C=NSCC=S.NC(=O)C1NO1>>C=NSCCSOC(=N)C1NO1  44 ± 1  11 ± 1
C=NSCC=S.NC(=O)C1NO1>>C=NSCCSO/C(N)=C1\NO1  47 ± 2  35 ± 1
C=NSCC=S.NC(=O)C1NO1>>C=NS/C=C/SO[C@H](N)[C@H]1NO1  51 ± 1  20 ± 1
C=NSCC=S.NC(=O)C1NO1>>N/C(OCNSCC=S)=C1/NO1  52 ± 1  27 ± 1